Computed reactions and their energies (gas phase, no zero-point energy; relative to separate molecules; ±4 kJ/mol)

reaction, reaction energy (kJ/mol)
COC/C=C\C(=O)OC.[N-]=[N+]=N>>COC[C@@H]1NN=N[C@@H]1C(=O)OC  -94
COC/C=C\C(=O)OC.[N-]=[N+]=N>>COC[C@@H]1N=NN[C@@H]1C(=O)OC  -99